Calculated reactions (gas phase, electronic energies; relative to separate molecules; closed-shell steps only; from a machine-learned potential)

C=C=C(CC)CCCl

| product | barrier (eV) |
|---|---|
| C=C.CC#CCCCl | 2.49 ± 0.02 |
| C=CCl.CC#CCC | 2.49 ± 0.02 |
| C=C=C(C=C)CC.Cl | 2.62 ± 0.02 |
| C=C=C(CC)C(C)Cl | 2.90 ± 0.03 |

O=C=C1COC1(O)Br

| product | barrier (eV) |
|---|---|
| Br.O=C=C1COC1=O | 0.53 ± 0.03 |
| C=C(C(=O)O)C(=O)Br | 1.59 ± 0.02 |
| O=C=C(CO)C(=O)Br | 1.79 ± 0.02 |
| O=C(Br)OCC#CO | 1.96 ± 0.03 |

CO/C([O-])=C\Br

| product | barrier (eV) |
|---|---|
| COC=C=O.[Br-] | 2.02 ± 0.09 |
| [CH2-][OH+]/C([O-])=C\Br | 3.58 ± 0.02 |

CC[C@]1(C)OCC[C@H]1O

| product | barrier (eV) |
|---|---|
| C=C(CC)C(O)CCO | 2.89 ± 0.02 |
| C/C=C(\C)C(O)CCO | 2.98 ± 0.02 |
| CCOC(C)(C=O)CC | 3.68 ± 0.02 |
| CCC(C)OCCC=O | 3.72 ± 0.02 |
| CC/C(C)=C(\O)CCO | 3.84 ± 0.02 |
| CCCCC(O)C(C)=O | 4.39 ± 0.09 |

C=CN(C=C)C(=C)CC

| product | barrier (eV) |
|---|---|
| C#C.C=C/N=C(/C)CC | 3.14 ± 0.03 |
| [CH-]=C(CC)[NH+](C=C)C=C | 3.44 ± 0.03 |
| [CH-]=C[NH+](C=C)C(=C)CC | 3.47 ± 0.03 |
| C=C[NH+](C=C)C(=C)[CH-]C | 3.51 ± 0.03 |
| C#C.C=C(CC)/N=C\C | 3.53 ± 0.03 |
| C=CN1C(=C)CCC1C | 4.16 ± 0.03 |

C[C@](O)(F)[C@H](O)ON

| product | barrier (eV) |
|---|---|
| CC(=O)C(O)ON.F | 2.05 ± 0.02 |
| CC(O)(F)C=O.NO | 2.19 ± 0.02 |
| C/C(O)=C(\O)ON.F | 2.61 ± 0.02 |

O=NC#CC(F)(F)CO

| product | barrier (eV) |
|---|---|
| C=O.O=NC=C=C(F)F | 2.20 ± 0.03 |
| ON=C=C1C(O)C1(F)F | 2.74 ± 0.09 |
| O=NC(F)=C=C(F)CO | 2.78 ± 0.03 |
| O=N/C=C1/OCC1(F)F | 2.99 ± 0.03 |
| N#CC(=O)C(F)(F)CO | 3.05 ± 0.03 |
| O=NC1=COCC1(F)F | 3.19 ± 0.03 |
| O=NC#CCC(O)(F)F | 4.49 ± 0.03 |

C=CC(Br)C(=S)Cl

| product | barrier (eV) |
|---|---|
| C=CC(Br)=C=S.Cl | 2.18 ± 0.02 |
| ClC1SCC=C1Br | 2.42 ± 0.02 |
| C=C/C(Br)=C(\S)Cl | 2.50 ± 0.02 |
| S=C1[C@H](Br)[C@@H]1CCl | 2.67 ± 0.02 |
| ClC1=C(Br)CCS1 | 2.71 ± 0.02 |

Cc1occc1Cl.[O+]#C[BH-]1CS1

| product | barrier (eV) |
|---|---|
| Cc1occ(C(=O)[BH-]2C[SH+]2)c1Cl | 1.27 ± 0.04 |
| CC1([B-]2(C#[O+])CS2)OCC=C1Cl | 1.63 ± 0.04 |
| C=C1OC=C[C@]1(Cl)O[C@H]1BSC1 | 2.66 ± 0.04 |

N=C(C#CO)C(=S)B1CCN1

| product | barrier (eV) |
|---|---|
| NC(=C=C=O)C(=S)B1CCN1 | 2.68 ± 0.04 |
| CC/N=B/C(=S)C(=N)C#CO | 3.81 ± 0.04 |

CO[C@H]1C(=N)S[C@@H]1C

| product | barrier (eV) |
|---|---|
| C/C=C/OC.N=C=S | 2.57 ± 0.02 |

C=C=NOCCCN(C)CC

| product | barrier (eV) |
|---|---|
| CC#N.CCN(C)CCC=O | 0.91 ± 0.04 |
| C=C=NOCC(C)N(C)CC | 5.02 ± 0.04 |